Addition: 15 computed examples (gas phase, no zero-point energy; relative to separate molecules; closed-shell steps only)

(barrier, reaction energy; kcal/mol)
- N=C1CCNS1.NC1=N[SiH2]1 → N=C1[SiH2]N1C1(N)CCNS1: 17.4 ± 0.8, -10.4 ± 0.7
- NC(S)=C=C=S.OCCN(O)S → NC(S)(C=C=S)SN(O)CCO: 20.9 ± 0.8, -17.4 ± 0.8
- C1=NCP1.O[C@@]1(Cl)C[C@@H]1F → F[C@H]1C[C@]1(Cl)O[C@@H]1NCP1: 23.2 ± 0.8, -13.2 ± 0.7
- O=CC1=[PH]=C1.OC(O)=CC=S → O=C[C@@]1([C@H](C=S)C(=O)O)CP1: 26.2 ± 0.8, -46.4 ± 0.8
- CC([SiH3])(P)S.O=C[C@@H]1C[C@@H]1P → C[C@]([SiH3])(P)S[C@@H](O)[C@@H]1C[C@@H]1P: 32.0 ± 0.8, -10.3 ± 0.8
- C1=CSON=C1.CSCO[SiH3] → CSCO[SiH2]N1CC=CSO1: 34.9 ± 0.8, -33.5 ± 0.8
- C/C(O)=C/N.O=C(S)CCS → C/C(O)=C/NC(O)(S)CCS: 39.6 ± 0.8, -3.8 ± 0.8
- BCC=O.FC1(Cl)CN=N1 → BC[C@@H](O)N1N=C[C@@]1(F)Cl: 40.5 ± 0.7, -12.3 ± 0.7
- C=CO/N=C/Cl.CC1(Cl)C=C1N → C[C@@H](O/N=C/Cl)[C@@H]1C(=N)[C@@]1(C)Cl: 40.9 ± 0.9, -32.1 ± 0.8
- CP(O)CO.N=CNC#CO → CP(O)COC(O)[C]NC=N: 41.7 ± 0.8, -9.6 ± 0.8
- C/C(Cl)=C/NO.O=Cc1ccon1 → C[C@@](Cl)(/C=N\O)[C@H]1CC(C=O)=NO1: 42.5 ± 0.9, -16.3 ± 0.9
- C=NOC(=C)N.CNC(N)[SiH3] → C=C(N)ON(C)[SiH2]C(N)NC: 43.9 ± 0.8, -31.4 ± 0.8
- CC1(N=O)CC1.ClC1N=CCO1 → CC1(N(O)C2COC(Cl)=N2)CC1: 47.8 ± 2.2, -24.7 ± 0.8
- CP(Cl)CN.N#C[C-]1[S+]2OC12F → CP(Cl)CNC(=N)[C-]1[S+]2OC12F: 49.6 ± 0.8, -17.4 ± 0.8
- CC(=O)SCCl.ONC1=CCN1 → C[C@@H](O[C@@H]1CN=C1NO)SCCl: 52.6 ± 0.9, -6.6 ± 0.8